Easiest reactions found, calculated (electronic energies, gas phase; reactants and products apart; closed-shell steps only; from a machine-learned potential)

# CC1=C(Cl)C(=S)[C@@H]2C[C@H]1O2
  C=C/C(C)=C(/Cl)C(=S)C=O   activation energy 43.6 ± 2.1 kcal/mol; ΔE 2.6 ± 0.7 kcal/mol
  CC1=C(Cl)C(=S)C=CC1O   activation energy 86.3 ± 0.7 kcal/mol; ΔE -18.1 ± 0.7 kcal/mol
  CC1=C(Cl)[C@H]([S-])C2=[O+][C@@H]1C2   activation energy 92.7 ± 2.1 kcal/mol; ΔE 64.8 ± 2.1 kcal/mol  ([1,2] hydrogen shift)

---

# CCCC(=O)C(C)(C)OC
  C=C(C)C(=O)CCC.CO   activation energy 72.1 ± 0.4 kcal/mol; ΔE 15.9 ± 0.4 kcal/mol  (loss of methanol)
  CCCC=O.[CH2-][O+]=C(C)C   activation energy 74.0 ± 0.4 kcal/mol; ΔE 73.0 ± 0.4 kcal/mol
  C.C=C(OC)C(=O)CCC   activation energy 80.3 ± 2.1 kcal/mol; ΔE 17.6 ± 0.4 kcal/mol  (loss of methane)

---

# CNN1[C@@H]2B[C@@H]21.C[C@@H](F)[C@H]1CN1
  CNN1C2[BH-]([NH+]3CC3C(C)F)C21   activation energy 2.0 ± 0.9 kcal/mol; ΔE -28.5 ± 0.9 kcal/mol  (addition)